Computed reactions, easiest found (electronic energies, gas phase; reactants and products apart; closed-shell steps only)

{
  "reactant": "CSC(=O)C1=NCC1SN",
  "reactions_kcal_mol": [
    {
      "product": "C=N/C(=C/SN)C(=O)SC",
      "reaction_energy": -3.3,
      "barrier": 26.8,
      "error": 0.7,
      "type": "ring opening"
    },
    {
      "product": "C=N/C(=C\\SN)C(=O)SC",
      "reaction_energy": -6.3,
      "barrier": 40.3,
      "error": 0.7,
      "type": "ring opening"
    },
    {
      "product": "CSC(=O)/C(N)=N/CC=S",
      "reaction_energy": -23.4,
      "barrier": 62.2,
      "error": 0.7
    }
  ]
}

{
  "reactant": "CC[Si]1(OCl)CON1",
  "reactions_kcal_mol": [
    {
      "product": "CC[Si]1(Cl)CONO1",
      "reaction_energy": -44.0,
      "barrier": 19.0,
      "error": 2.1
    },
    {
      "product": "CC[Si]1(Cl)NOCO1",
      "reaction_energy": -90.8,
      "barrier": 31.1,
      "error": 2.1
    },
    {
      "product": "CC[Si]([O-])(C=O)[NH2+]Cl",
      "reaction_energy": -42.2,
      "barrier": 73.3,
      "error": 0.6
    }
  ]
}

{
  "reactant": "C=NCNCC1CC1",
  "reactions_kcal_mol": [
    {
      "product": "C=NC.N=CC1CC1",
      "reaction_energy": 11.7,
      "barrier": 48.4,
      "error": 0.6
    },
    {
      "product": "C=CCCNCN=C",
      "reaction_energy": -6.0,
      "barrier": 70.7,
      "error": 2.1
    },
    {
      "product": "C1NCC(C2CC2)N1",
      "reaction_energy": -14.7,
      "barrier": 86.4,
      "error": 0.6
    },
    {
      "product": "C1NCC2(CC2)CN1",
      "reaction_energy": -19.5,
      "barrier": 89.8,
      "error": 0.6
    }
  ]
}

{
  "reactant": "NN1[C@H]2CC[C@H]21",
  "reactions_kcal_mol": [
    {
      "product": "N=NC1CCC1",
      "reaction_energy": -20.7,
      "barrier": 51.4,
      "error": 0.5
    },
    {
      "product": "NN1[C]CCC1",
      "reaction_energy": -8.8,
      "barrier": 54.1,
      "error": 0.4
    },
    {
      "product": "NNC1C=CC1",
      "reaction_energy": -8.7,
      "barrier": 58.0,
      "error": 0.4
    }
  ]
}

{
  "reactant": "C/N=C(\\CCl)C(O)C#N",
  "reactions_kcal_mol": [
    {
      "product": "CN/C(CCl)=C(/O)C#N",
      "reaction_energy": -0.4,
      "barrier": 59.8,
      "error": 0.6,
      "type": "[1,3] hydrogen shift"
    },
    {
      "product": "C=NC(=C)C(O)C#N.Cl",
      "reaction_energy": 18.2,
      "barrier": 59.8,
      "error": 0.6,
      "type": "loss of hydrogen chloride"
    },
    {
      "product": "C=N/C(=C\\O)CCl.[C-]#[NH+]",
      "reaction_energy": 33.8,
      "barrier": 65.6,
      "error": 0.7
    },
    {
      "product": "C/N=C(/C=O)CCl.[C-]#[NH+]",
      "reaction_energy": 32.0,
      "barrier": 85.5,
      "error": 0.6
    }
  ]
}

{
  "reactant": "C=C=NOC=C.CC(F)[SiH2]N",
  "reactions_kcal_mol": [
    {
      "product": "C=CON(C=C)[Si@H](N)[C@H](C)F",
      "reaction_energy": -51.9,
      "barrier": 35.8,
      "error": 0.8,
      "type": "addition"
    },
    {
      "product": "C=C=NO[C@H](C)N[SiH2][C@H](C)F",
      "reaction_energy": -25.7,
      "barrier": 59.0,
      "error": 0.8,
      "type": "addition"
    }
  ]
}